Calculated reactions, lowest barriers found (electronic energies, gas phase; reactants and products apart; closed-shell steps only)

reactant: C=C(C)N(C#CC)C=S
product: CC1=[C-][N+](C=S)=C(C)C1
barrier: 47.1 ± 0.6 kcal/mol
reaction energy: +21.2 ± 0.7 kcal/mol

reactant: C=C(C)N(C#CC)C=S
product: [CH]SC/C(C)=N\C#CC
barrier: 74.6 ± 2.1 kcal/mol
reaction energy: +47.6 ± 0.6 kcal/mol

reactant: C=C(C)N(C#CC)C=S
product: C=C1CSCN1C#CC
barrier: 76.3 ± 2.1 kcal/mol
reaction energy: -2.5 ± 0.7 kcal/mol

reactant: C=C1NO1.FC[C@H]1C[C@H]1S
product: C[C@]1(S[C@@H]2C[C@@H]2CF)NO1
barrier: 45.9 ± 0.7 kcal/mol
reaction energy: -33.2 ± 0.7 kcal/mol

reactant: CCC(=C/O)/N=C(/C)CCl
product: CC/C(C=O)=N/C(C)CCl
barrier: 34.4 ± 0.7 kcal/mol
reaction energy: -2.4 ± 0.7 kcal/mol

reactant: CCC(=C/O)/N=C(/C)CCl
product: C=C(C)/N=C(/CC)C(O)Cl
barrier: 47.8 ± 0.7 kcal/mol
reaction energy: +0.7 ± 0.7 kcal/mol

reactant: CCC(=C/O)/N=C(/C)CCl
product: C[C@H](CCl)/N=C1\CC[C@@H]1O
barrier: 66.0 ± 2.1 kcal/mol
reaction energy: +5.3 ± 0.7 kcal/mol

reactant: CC/C(N)=C(\CON)C(C)=N
product: CCC(=N)/C(CON)=C(/C)N
barrier: 7.2 ± 0.8 kcal/mol
reaction energy: +0.7 ± 0.8 kcal/mol

reactant: CC/C(N)=C(\CON)C(C)=N
product: CCC1(N)NOC/C1=C(\C)N
barrier: 46.7 ± 0.8 kcal/mol
reaction energy: -5.5 ± 0.8 kcal/mol

reactant: CC/C(N)=C(\CON)C(C)=N
product: C=C(C(C)=N)C(N)CC.N=O
barrier: 53.1 ± 0.8 kcal/mol
reaction energy: +37.2 ± 2.1 kcal/mol

reactant: CC/C(N)=C(\CON)C(C)=N
product: CC#N.CC/C(N)=C\CON
barrier: 79.7 ± 2.1 kcal/mol
reaction energy: +15.7 ± 0.8 kcal/mol

reactant: CC/C(N)=C(\CON)C(C)=N
product: C.CC/C(N)=C(/C#N)CON
barrier: 101.1 ± 0.8 kcal/mol
reaction energy: +6.4 ± 0.8 kcal/mol

reactant: CC(Br)(N=O)C(O)(O)CO
product: C/C(Br)=N\O.O=C(O)CO
barrier: 23.6 ± 0.8 kcal/mol
reaction energy: -16.2 ± 0.7 kcal/mol

reactant: CC(Br)(N=O)C(O)(O)CO
product: CC(Br)(N=O)C(=O)CO.O
barrier: 44.4 ± 0.7 kcal/mol
reaction energy: +10.2 ± 0.7 kcal/mol

reactant: CC(Br)(N=O)C(O)(O)CO
product: CC1(Br)N(O)OCC1(O)O
barrier: 54.6 ± 0.7 kcal/mol
reaction energy: +13.4 ± 0.7 kcal/mol

reactant: CC(Br)(N=O)C(O)(O)CO
product: Br.C=C(N=O)C(O)(O)CO
barrier: 60.0 ± 2.1 kcal/mol
reaction energy: +18.5 ± 0.7 kcal/mol

reactant: O=C(F)N1C2=NO[C@H](C2)[C@H]1O
product: O=CC1C/C(=N\C(=O)F)NO1
barrier: 12.1 ± 0.8 kcal/mol
reaction energy: -53.4 ± 0.8 kcal/mol

reactant: N[C@H](F)COC1=N[SiH2]C[C@@H]1F
product: F.N=CCOC1=N[SiH2]CC1F
barrier: 44.7 ± 0.8 kcal/mol
reaction energy: +17.5 ± 0.8 kcal/mol

reactant: N[C@H](F)COC1=N[SiH2]C[C@@H]1F
product: OC[C@@H](F)NC1=N[SiH2]C[C@@H]1F
barrier: 56.7 ± 0.8 kcal/mol
reaction energy: -2.4 ± 0.8 kcal/mol

reactant: N[C@H](F)COC1=N[SiH2]C[C@@H]1F
product: C=C(N)F.O=C1N[SiH2]CC1F
barrier: 60.8 ± 0.8 kcal/mol
reaction energy: +2.7 ± 0.8 kcal/mol

reactant: N[C@H](F)COC1=N[SiH2]C[C@@H]1F
product: F.NC(F)COC1=N[SiH2]C=C1
barrier: 63.3 ± 0.8 kcal/mol
reaction energy: +13.6 ± 0.8 kcal/mol

reactant: CS[C@]1(C)NO[C@@](C)(O)O1
product: CSC(C)(O)NOC(C)=O
barrier: 44.6 ± 0.7 kcal/mol
reaction energy: -6.9 ± 0.7 kcal/mol

reactant: CCC1=C(Cl)CCOC1Cl
product: CCC1=COCC=C1Cl.Cl
barrier: 40.4 ± 0.7 kcal/mol
reaction energy: +20.0 ± 0.7 kcal/mol

reactant: CCC1=C(Cl)CCOC1Cl
product: CC/C(C=O)=C(\Cl)CCCl
barrier: 73.2 ± 0.7 kcal/mol
reaction energy: +4.7 ± 0.7 kcal/mol

reactant: CCC1=C(Cl)CCOC1Cl
product: CC/C(=C\Cl)C(Cl)CC=O
barrier: 77.7 ± 0.7 kcal/mol
reaction energy: +9.4 ± 0.7 kcal/mol

reactant: CCC1=C(Cl)CCOC1Cl
product: C=C/C(Cl)=C(/CC)C(O)Cl
barrier: 80.6 ± 0.7 kcal/mol
reaction energy: +14.9 ± 0.7 kcal/mol

reactant: CCC1=C(Cl)CCOC1Cl
product: CC[C@]12[C@@H](Cl)C[C@H]1O[C@@H]2Cl
barrier: 92.4 ± 2.1 kcal/mol
reaction energy: +26.3 ± 0.7 kcal/mol

reactant: CCC1=C(Cl)CCOC1Cl
product: CC/C(Cl)=C(/CC)C(=O)Cl
barrier: 97.9 ± 2.1 kcal/mol
reaction energy: -4.4 ± 0.7 kcal/mol

reactant: CN=C1OC(C=S)O1
product: CN=C=O.O=CC=S
barrier: 28.6 ± 0.6 kcal/mol
reaction energy: -11.4 ± 0.6 kcal/mol

reactant: C=C(C)[SiH2]SCC=O
product: CC1(C)OC=CS[SiH2]1
barrier: 39.5 ± 0.6 kcal/mol
reaction energy: -2.2 ± 0.6 kcal/mol

reactant: C=C(C)[SiH2]SCC=O
product: C=C(C)[SiH]1OCCS1
barrier: 47.6 ± 0.6 kcal/mol
reaction energy: -40.2 ± 0.6 kcal/mol

reactant: C=C(C)[SiH2]SCC=O
product: C=C(C)[SiH2]S/C=C/O
barrier: 68.1 ± 0.6 kcal/mol
reaction energy: +8.7 ± 0.6 kcal/mol

reactant: C=C(C)[SiH2]SCC=O
product: CC12CC(O)C[S+]1[SiH-]2
barrier: 69.9 ± 0.7 kcal/mol
reaction energy: +18.7 ± 0.6 kcal/mol

reactant: C=C(C)[SiH2]SCC=O
product: C=C(C)[SiH2]S.C=C=O
barrier: 71.8 ± 2.1 kcal/mol
reaction energy: +18.3 ± 0.6 kcal/mol

reactant: CCC(=O)/N=C\NC
product: CC/C(O)=N/C=N\C
barrier: 45.9 ± 0.6 kcal/mol
reaction energy: +15.4 ± 0.6 kcal/mol

reactant: CCC(=O)/N=C\NC
product: CC/C(=N/C=N)OC
barrier: 80.8 ± 0.6 kcal/mol
reaction energy: +23.9 ± 0.6 kcal/mol